Computed reactions and their energies (electronic energies, gas phase; relative to separate molecules; products apart, ions in contact; closed-shell steps only; ±0.6 kcal/mol)

{"reactant": "CC(S)/C=C/F", "reactions_kcal_mol": [{"product": "C[C@@H]1[C@H](F)[C@H]1S", "reaction_energy": 8.2}, {"product": "C#CC(C)S.F", "reaction_energy": 25.7, "type": "loss of hydrogen fluoride"}, {"product": "CC(=S)/C=C/F.[H][H]", "reaction_energy": 27.8, "type": "loss of hydrogen"}]}

{"reactant": "C#CCC1CN1.N=C1CCC1F", "reactions_kcal_mol": [{"product": "N[C@@]1(C=C=C[C@H]2CN2)CC[C@H]1F", "reaction_energy": -23.3, "type": "addition"}, {"product": "C=C(C[C@@H]1CN1)NC1=CC[C@@H]1F", "reaction_energy": -33.2, "type": "addition"}, {"product": "C#C/C=C/CN.N=C1CCC1F", "reaction_energy": -11.8}, {"product": "C=C(C[C@@H]1CN1)/N=C1\\CC[C@@H]1F", "reaction_energy": -35.2, "type": "addition"}]}

{"reactant": "CCC(C)(N)OCCl", "reactions_kcal_mol": [{"product": "C=O.CCC(C)=[NH2+].[Cl-]", "reaction_energy": 9.7}, {"product": "C[CH-]C(C)([NH3+])OCCl", "reaction_energy": 71.4, "type": "[1,3] hydrogen shift"}]}

{"reactant": "COC#CC/C=C(\\N)O", "reactions_kcal_mol": [{"product": "COC#CCC=C=O.N", "reaction_energy": 16.3, "type": "loss of ammonia"}, {"product": "COC#CCCC(N)=O", "reaction_energy": -23.8, "type": "[1,3] hydrogen shift"}, {"product": "CO/C=C1\\CC1C(N)=O", "reaction_energy": -29.7}, {"product": "C#COC.C=CC(=N)O", "reaction_energy": 13.3}, {"product": "COC#CCC=C=N.O", "reaction_energy": 24.8, "type": "loss of water"}, {"product": "COC1=CCC=C(O)N1", "reaction_energy": -44.2}]}

{"reactant": "C=N/C(=C\\NC)CC", "reactions_kcal_mol": [{"product": "CCC(/C=N/C)=N/C", "reaction_energy": -5.6, "type": "[1,5] hydrogen shift"}, {"product": "CCC1=NCC1NC", "reaction_energy": 2.8, "type": "ring closure (ring of 4)"}, {"product": "CC/N=C(\\C=N)CC", "reaction_energy": -10.5, "type": "[1,5] shift of a group"}]}

{"reactant": "C#C[C@@](C)(Cl)[C@@](Cl)(Br)CBr", "reactions_kcal_mol": [{"product": "C#CC(C)(Br)C(Cl)(Cl)CBr", "reaction_energy": -0.8}, {"product": "C#CC(=C)C(Cl)(Br)CBr.Cl", "reaction_energy": 10.1, "type": "loss of hydrogen chloride"}, {"product": "Br.C#CC(C)(Cl)/C(Cl)=C/Br", "reaction_energy": 14.7, "type": "loss of hydrogen bromide"}, {"product": "CC(=C=CCl)C(Cl)(Br)CBr", "reaction_energy": -7.7, "type": "[1,3] shift of a group"}, {"product": "C#CC(C)(Cl)/C(Br)=C/Br.Cl", "reaction_energy": 13.5, "type": "loss of hydrogen chloride"}, {"product": "C=C=C(C)Cl.Cl/C(Br)=C/Br", "reaction_energy": 21.4}]}

{"reactant": "O=C=C1CNN1.OC1NO1", "reactions_kcal_mol": [{"product": "O=C(NC(O)O)C1=NNC1", "reaction_energy": -103.8}]}

{"reactant": "CN(O)C(Cl)=C=NC1NO1", "reactions_kcal_mol": [{"product": "C/N=C(Cl)/C(O)=N/C1NO1", "reaction_energy": -66.3, "type": "[1,3] shift of a group"}, {"product": "CN(O)C(Cl)=C=NC(N)=O", "reaction_energy": -72.0}]}